Calculated reactions (electronic energies, gas phase; ±0.4 kcal/mol)

reactant: NC[C@@H]1C[CH2:1][C@@H:2]([Cl:3])C1
product: NCC1C[CH:1]=[CH:2]C1.[ClH:3]
bonds: broken C1–H4, C2–Cl3; formed Cl3–H4
barrier: 53.5 kcal/mol

reactant: Cl[C@@H]1CC[C@@H:3]([CH2:2][NH2:1])C1
product: ClC1CC[CH2:3]C1.[NH:1]=[CH2:2]
bonds: broken N1–H4, C2–C3; formed C3–H4
barrier: 105.0 kcal/mol

reactant: NC(=[CH2:1])[O:2][CH2:3][CH3:4]
product: NC([CH3:1])=[O:2].[CH2:3]=[CH2:4]
bonds: broken O2–C3, C4–H5; formed C1–H5
barrier: 42.3 kcal/mol

reactant: CCOC(=[CH2:1])[NH2:2]
product: CCOC([CH3:1])=[NH:2]
bonds: broken N2–H3; formed C1–H3
barrier: 58.2 kcal/mol

reactant: C=[C:1]([NH2:2])[O:3]CC
product: C=[C:1]=[NH:2].CC[OH:3]
bonds: broken C1–O3, N2–H4; formed O3–H4
barrier: 61.0 kcal/mol

reactant: C[CH2:3][O:2]C(N)=[CH2:1]
product: C[CH2:3][CH2:1]C(N)=[O:2]
bonds: broken O2–C3; formed C1–C3
barrier: 68.4 kcal/mol